Addition, calculated reaction energy and barrier (gas phase, electronic energies; relative to separate molecules; closed-shell steps only; ±0.7 kcal/mol)

reaction energy, barrier in kcal/mol
- C=CC=C.CS(=O)/C=C/C#N → C=CCCO[S+]([CH2-])/C=C/C#N: 19.3, 68.1
- C#CCP.COC(=O)S → C=C(CP)SC(=O)OC: -35.6, 59.9
- C=CO.N#C/C=C/B(O)O → N=C(/C=C/B(O)O)CC=O: -14.1, 24.6
- C=P.N#C/C=C/C(F)(F)F → FC(F)(F)C=C=C=NCP: 18.4, 42.1
- C=CO.N#C/C=C\C(F)F → C=COC(C#N)CC(F)F: -13.8, 55.3
- C1=CCC=C1.N#C/C=C\CN → N#CC(CCN)C1C=CC=C1: -22.6, 30.2